Easiest reactions found, calculated (electronic energies, gas phase; products apart; closed-shell steps only)

Reactant: O=c1cc(-c2ccco2)cc[nH]1
Product: Oc1cc(-c2ccco2)ccn1
Barrier: 37 ± 1 kcal/mol
Reaction energy: 0 ± 1 kcal/mol

Reactant: O=c1cc(-c2ccco2)cc[nH]1
Product: O=C1C=C(c2ccco2)C=[C-][NH2+]1
Barrier: 99 ± 1 kcal/mol
Reaction energy: 79 ± 1 kcal/mol

Reactant: O=c1cc(Br)cc[nH]1
Product: Oc1cc(Br)ccn1
Barrier: 38 ± 1 kcal/mol
Reaction energy: 0 ± 1 kcal/mol

Reactant: O=c1cc(Br)cc[nH]1
Product: OC1=C=C(Br)C=CN1
Barrier: 67 ± 1 kcal/mol
Reaction energy: 48 ± 1 kcal/mol

Reactant: O=c1cc(Br)cc[nH]1
Product: O=C1CC(Br)=CC=N1
Barrier: 73 ± 1 kcal/mol
Reaction energy: 23 ± 1 kcal/mol

Reactant: O=c1cc(Br)cc[nH]1
Product: O=C1N=C[C@@H]2[C@@H](Br)[C@H]12
Barrier: 110 ± 1 kcal/mol
Reaction energy: 36 ± 1 kcal/mol

Reactant: O=c1cc(Br)cc[nH]1
Product: O=C=C1NC=CC1Br
Barrier: 123 ± 2 kcal/mol
Reaction energy: 45 ± 1 kcal/mol

Reactant: COc1cc[nH]c(=O)c1
Product: COc1ccnc(O)c1
Barrier: 38 ± 1 kcal/mol
Reaction energy: 1 ± 1 kcal/mol

Reactant: COc1cc[nH]c(=O)c1
Product: C=[O+][C-]1C=CNC(=O)C1
Barrier: 88 ± 2 kcal/mol
Reaction energy: 55 ± 1 kcal/mol

Reactant: O=c1ccoc(Br)c1
Product: OC1=C=COC(Br)=C1
Barrier: 64 ± 1 kcal/mol
Reaction energy: 45 ± 1 kcal/mol

Reactant: O=c1ccoc(Br)c1
Product: C#C.O=C=CC(=O)Br
Barrier: 70 ± 1 kcal/mol
Reaction energy: 45 ± 1 kcal/mol

Reactant: O=c1ccoc(Br)c1
Product: C#CBr.O=C=CC=O
Barrier: 85 ± 1 kcal/mol
Reaction energy: 62 ± 1 kcal/mol

Reactant: O=c1ccoc([N+](=O)[O-])c1
Product: O=NOc1cc(=O)cco1
Barrier: 57 ± 1 kcal/mol
Reaction energy: -8 ± 1 kcal/mol

Reactant: O=c1ccoc([N+](=O)[O-])c1
Product: O=C=CC(=O)/C=C\ON=O
Barrier: 110 ± 2 kcal/mol
Reaction energy: 6 ± 1 kcal/mol

Reactant: C#CCc1cc(=O)cco1
Product: C#C/C=C1/OC[C@@H]2C(=O)[C@H]12
Barrier: 89 ± 1 kcal/mol
Reaction energy: 40 ± 1 kcal/mol

Reactant: C#CCc1cc(=O)cco1
Product: C#C/C=C(/C=C=O)OC=C
Barrier: 97 ± 1 kcal/mol
Reaction energy: 37 ± 1 kcal/mol

Reactant: O=c1ccoc(-c2cccs2)c1
Product: C#C.O=C=CC(=O)c1cccs1
Barrier: 79 ± 1 kcal/mol
Reaction energy: 56 ± 1 kcal/mol

Reactant: O=c1ccoc(CCO)c1
Product: C=C1CC(=O)C=CO1.C=O
Barrier: 51 ± 1 kcal/mol
Reaction energy: 32 ± 1 kcal/mol

Reactant: O=c1ccoc(CCO)c1
Product: O=C1C=COC2(CCO2)C1
Barrier: 69 ± 1 kcal/mol
Reaction energy: 14 ± 1 kcal/mol

Reactant: O=c1ccoc(CCO)c1
Product: C#CCCO.O=C=CC=O
Barrier: 80 ± 1 kcal/mol
Reaction energy: 58 ± 1 kcal/mol

Reactant: O=c1ccoc(CCO)c1
Product: C#C.O=C=CC(=O)CCO
Barrier: 81 ± 1 kcal/mol
Reaction energy: 58 ± 1 kcal/mol

Reactant: O=c1ccoc(CCO)c1
Product: O=C1C=CO[C@@H]2CCO[C@@H]12
Barrier: 94 ± 1 kcal/mol
Reaction energy: 12 ± 1 kcal/mol

Reactant: O=c1ccoc(CCO)c1
Product: O=C1[C@@H]2CO/C(=C/CO)[C@H]12
Barrier: 95 ± 1 kcal/mol
Reaction energy: 46 ± 1 kcal/mol

Reactant: O=c1ccoc(CCO)c1
Product: C=CO/C(C=C=O)=C/CO
Barrier: 101 ± 1 kcal/mol
Reaction energy: 42 ± 1 kcal/mol